Calculated reactions, lowest barriers found (electronic energies, gas phase; products in contact; machine-learned potential, ±3 kJ/mol)

product, barrier, reaction energy (kJ/mol)

Start: OCCC/C(=N\[OH2+])C1CC1
O.OCCC[N+]#CC1CC1	49	-230
OCCC/C(=[NH+]\O)C1CC1	122	-119
CCCO.O[N+]#CC1CC1	195	+64